Lowest calculated barriers found (gas phase, no zero-point energy; reactants and products apart)

{
 "reactant": "COC(=O)/C=C/NC(C)=O.O.S",
 "reactions_kcal_mol": [
  {
   "product": "COC(=O)C/C=N\\C(C)=O.O.S",
   "barrier": 33.7,
   "reaction_energy": 12.3,
   "error": 0.9
  }
 ]
}

---

{
 "reactant": "COC(=O)/C=C/F.S",
 "reactions_kcal_mol": [
  {
   "product": "CO/C(O)=C/C(F)S",
   "barrier": 27.3,
   "reaction_energy": 4.9,
   "error": 0.6,
   "type": "addition"
  },
  {
   "product": "COC(O)(S)/C=C/F",
   "barrier": 37.5,
   "reaction_energy": 10.7,
   "error": 0.6,
   "type": "addition"
  },
  {
   "product": "CO.O=C(S)/C=C/F",
   "barrier": 46.4,
   "reaction_energy": 11.4,
   "error": 0.6
  },
  {
   "product": "COC(=O)CC(F)S",
   "barrier": 50.6,
   "reaction_energy": -20.2,
   "error": 0.6,
   "type": "addition"
  },
  {
   "product": "COC(=O)C(S)CF",
   "barrier": 54.9,
   "reaction_energy": -16.8,
   "error": 2.1,
   "type": "addition"
  }
 ]
}

---

{
 "reactant": "C#C/C=C/C(=O)OC.S",
 "reactions_kcal_mol": [
  {
   "product": "C#CC(S)/C=C(\\O)OC",
   "barrier": 28.9,
   "reaction_energy": 9.4,
   "error": 0.6,
   "type": "addition"
  },
  {
   "product": "C#C/C=C/C(O)(S)OC",
   "barrier": 36.6,
   "reaction_energy": 10.2,
   "error": 0.6,
   "type": "addition"
  },
  {
   "product": "C=C=CC(S)C(=O)OC",
   "barrier": 41.2,
   "reaction_energy": -16.5,
   "error": 0.7,
   "type": "addition"
  },
  {
   "product": "COC(=O)/C=C/C=C/S",
   "barrier": 49.6,
   "reaction_energy": -37.1,
   "error": 0.7,
   "type": "addition"
  },
  {
   "product": "C#CCC(S)C(=O)OC",
   "barrier": 54.8,
   "reaction_energy": -15.6,
   "error": 0.6,
   "type": "addition"
  },
  {
   "product": "C=C(S)/C=C/C(=O)OC",
   "barrier": 62.9,
   "reaction_energy": -35.8,
   "error": 2.1,
   "type": "addition"
  }
 ]
}

---

{
 "reactant": "COC(=O)/C=C/c1ccccc1.S",
 "reactions_kcal_mol": [
  {
   "product": "COC(=O)C(S)Cc1ccccc1",
   "barrier": 54.7,
   "reaction_energy": -14.6,
   "error": 2.2,
   "type": "addition"
  },
  {
   "product": "COC(=O)/C=C/[C@H]1C=CC=C[C@@H]1S",
   "barrier": 64.2,
   "reaction_energy": 17.6,
   "error": 0.9,
   "type": "addition"
  }
 ]
}

---

{
 "reactant": "CO/C=C\\C(=O)OC.S",
 "reactions_kcal_mol": [
  {
   "product": "CO/C=C\\C(O)(S)OC",
   "barrier": 35.6,
   "reaction_energy": 8.7,
   "error": 0.6,
   "type": "addition"
  },
  {
   "product": "CO.CO/C=C\\C(=O)S",
   "barrier": 43.6,
   "reaction_energy": 9.1,
   "error": 0.6
  },
  {
   "product": "CO.COC(=O)/C=C\\S",
   "barrier": 53.3,
   "reaction_energy": -7.0,
   "error": 0.6
  }
 ]
}

---

{
 "reactant": "COC(=O)/C=C\\B(O)O.S",
 "reactions_kcal_mol": [
  {
   "product": "COC(=O)C(S)CB(O)O",
   "barrier": 54.8,
   "reaction_energy": -14.4,
   "error": 0.8,
   "type": "addition"
  }
 ]
}

---

{
 "reactant": "COC(=O)/C=C/c1cccs1.S",
 "reactions_kcal_mol": [
  {
   "product": "COC(O)(S)/C=C/c1cccs1",
   "barrier": 35.6,
   "reaction_energy": 10.2,
   "error": 0.8,
   "type": "addition"
  },
  {
   "product": "COC(=O)C(S)/C=C1\\CC=CS1",
   "barrier": 40.5,
   "reaction_energy": 4.3,
   "error": 0.8,
   "type": "addition"
  },
  {
   "product": "COC(=O)CC(S)c1cccs1",
   "barrier": 43.8,
   "reaction_energy": -15.7,
   "error": 2.2,
   "type": "addition"
  },
  {
   "product": "COC(=O)/C=C/C1(S)CC=CS1",
   "barrier": 51.3,
   "reaction_energy": 6.0,
   "error": 0.9,
   "type": "addition"
  },
  {
   "product": "COC(=O)C(S)Cc1cccs1",
   "barrier": 54.8,
   "reaction_energy": -14.2,
   "error": 0.9,
   "type": "addition"
  },
  {
   "product": "COC(=O)C(S)/C=C1/CC=CS1",
   "barrier": 55.8,
   "reaction_energy": 5.2,
   "error": 0.9,
   "type": "addition"
  }
 ]
}

---

{
 "reactant": "COC(=O)/C=C/C(=O)O.S",
 "reactions_kcal_mol": [
  {
   "product": "COC(O)(S)/C=C/C(=O)O",
   "barrier": 37.0,
   "reaction_energy": 8.4,
   "error": 0.7,
   "type": "addition"
  },
  {
   "product": "COS.O=C/C=C/C(=O)O",
   "barrier": 103.8,
   "reaction_energy": 39.1,
   "error": 0.7
  }
 ]
}

---

{
 "reactant": "CO/C=C/C(=O)OC.S",
 "reactions_kcal_mol": [
  {
   "product": "COC(=O)CC(S)OC",
   "barrier": 42.8,
   "reaction_energy": -16.5,
   "error": 0.6,
   "type": "addition"
  }
 ]
}

---

{
 "reactant": "COC(=O)/C=C/c1ccncc1.S",
 "reactions_kcal_mol": [
  {
   "product": "CO.O=C(S)/C=C/c1ccncc1",
   "barrier": 44.1,
   "reaction_energy": 11.1,
   "error": 0.9
  },
  {
   "product": "COC(=O)C/C=C1/C=CN=CC1S",
   "barrier": 44.1,
   "reaction_energy": 11.8,
   "error": 2.2,
   "type": "addition"
  },
  {
   "product": "COC(=O)C(S)/C=C1/C=CN=CC1",
   "barrier": 46.0,
   "reaction_energy": 13.1,
   "error": 0.9,
   "type": "addition"
  },
  {
   "product": "COC(=O)C(S)Cc1ccncc1",
   "barrier": 51.7,
   "reaction_energy": -17.1,
   "error": 0.9,
   "type": "addition"
  }
 ]
}

---

{
 "reactant": "COC(=O)/C=C/CC(=O)O.S",
 "reactions_kcal_mol": [
  {
   "product": "CO/C(O)=C/C(S)CC(=O)O",
   "barrier": 25.8,
   "reaction_energy": 5.5,
   "error": 0.8,
   "type": "addition"
  },
  {
   "product": "COC(O)(S)/C=C/CC(=O)O",
   "barrier": 37.3,
   "reaction_energy": 10.8,
   "error": 0.8,
   "type": "addition"
  },
  {
   "product": "COC(=O)CC(S)CC(=O)O",
   "barrier": 47.7,
   "reaction_energy": -20.0,
   "error": 0.8,
   "type": "addition"
  }
 ]
}

---

{
 "reactant": "COC(=O)/C=C/B(O)O.S",
 "reactions_kcal_mol": [
  {
   "product": "CO.O=C(S)/C=C/B(O)O",
   "barrier": 44.0,
   "reaction_energy": 10.7,
   "error": 0.7
  },
  {
   "product": "C=CC(=O)OC.OB(O)S",
   "barrier": 45.2,
   "reaction_energy": -9.1,
   "error": 0.7
  },
  {
   "product": "COC(=O)CC(S)B(O)O",
   "barrier": 47.3,
   "reaction_energy": -21.8,
   "error": 0.7,
   "type": "addition"
  },
  {
   "product": "COC(=O)C(S)CB(O)O",
   "barrier": 47.8,
   "reaction_energy": -20.8,
   "error": 0.8,
   "type": "addition"
  }
 ]
}